Calculated barriers for different R in [R]C[Si](C)(C)Cl with hydroxylamine (gas phase, electronic energies; relative to separate molecules; closed-shell steps only; lowest routes found; ±3 kJ/mol)

R = fluoromethyl: C[Si](C)(Cl)CCF.NO → CCF.C[Si](C)(Cl)ON

barrier, kJ/mol
CC(C)C[Si](C)(C)Cl.NO → CC(C)C.C[Si](C)(Cl)ON: 169
CCC[Si](C)(C)Cl.NO → CCC.C[Si](C)(Cl)ON: 181
CSC[Si](C)(C)Cl.NO → CSC.C[Si](C)(Cl)ON: 177
C[Si](C)(Cl)CCF.NO → CCF.C[Si](C)(Cl)ON: 196
C[Si](C)(Cl)CBr.NO → CBr.C[Si](C)(Cl)ON: 169
C[Si](C)(C)Cl.NO → C.C[Si](C)(Cl)ON: 192
C#CC[Si](C)(C)Cl.NO → C#CC.C[Si](C)(Cl)ON: 177